Computed activation energies (gas phase, electronic energies; ±1.6 kJ/mol)

# C=CO[C@]1(O)C(=C)[C@@H]1C

| product | barrier (kJ/mol) |
|---|---|
| C=C1C(=O)C1C.CC=O | 162 |
| CC1C(O)=C1CCC=O | 177 |
| C=C1C(=O)C1C.C=CO | 218 |
| C=C=O.CC1=C(O)C1C | 257 |